Easiest calculated reactions found for CS(=O)(=O)C1CO1, by partner (gas phase, no zero-point energy; relative to separate molecules; closed-shell steps only; ±3 kJ/mol)

| partner | products | barrier (kJ/mol) | reaction energy (kJ/mol) |
|---|---|---|---|
| hydroxyborane | C[SH](=O)(OBO)C1CO1 | 116 | 76 |
| hydrogen chloride | CS(=O)(=O)C(O)CCl | 168 | -135 |
| cyclopentadiene | CS(=O)(=O)[C@@H]1C[C@H]2C=C[C@H](C2)O1 | 215 | -177 |
| hydrogen sulfide | CS(=O)(=O)C(S)CO | 218 | -140 |
| ethanol | CCOC(CO)S(C)(=O)=O | 246 | -137 |
| 1-methoxybutadiene | CO[C@@H]1C=CC[C@@H](S(C)(=O)=O)OC1 | 270 | -172 |